Calculated start, saddle point and product (gas phase, no zero-point energy; ±0.6 kcal/mol)

C/C(C(=O)Cl)=C(/N)O → C/C(C(=N)O)=C(/O)Cl ([1,5] hydrogen shift)

Reactant (Å):
C -0.008 -1.050 -1.477
C -0.285 -0.347 -0.177
C -1.402 -0.671 0.654
O -1.729 -0.184 1.714
Cl -2.435 -1.979 -0.002
C 0.539 0.663 0.271
N 0.373 1.343 1.417
O 1.596 1.003 -0.491
H -0.788 -0.850 -2.210
H 0.940 -0.719 -1.889
H 0.038 -2.127 -1.335
H 0.998 2.076 1.688
H -0.424 1.088 1.986
H 2.096 1.709 -0.076

Transition state (Å), 9.9 kcal/mol above it:
C 0.019 -1.036 -1.491
C -0.256 -0.335 -0.191
C -1.327 -0.634 0.623
O -1.610 -0.071 1.737
Cl -2.421 -1.886 0.128
C 0.582 0.716 0.294
N 0.319 1.306 1.424
O 1.631 1.041 -0.482
H -0.757 -0.830 -2.227
H 0.968 -0.709 -1.901
H 0.060 -2.115 -1.352
H 0.932 2.044 1.731
H -0.761 0.712 1.847
H 2.128 1.751 -0.067

Product (Å), at +8.4 kcal/mol:
C 0.020 -1.022 -1.473
C -0.258 -0.321 -0.171
C -1.324 -0.643 0.608
O -1.658 -0.099 1.755
Cl -2.410 -1.885 0.120
C 0.603 0.746 0.309
N 0.378 1.353 1.422
O 1.637 1.024 -0.518
H -0.755 -0.813 -2.208
H 0.972 -0.700 -1.881
H 0.055 -2.102 -1.332
H 1.046 2.079 1.649
H -0.954 0.606 1.925
H 2.158 1.735 -0.133

Changing bonds at start, saddle and product (Å; atoms numbered as listed): N7–H13 1.01, 1.30, 1.61; O4–H13 1.84, 1.16, 1.01


C=C1OCCC1(O)F → C=C1OCCC1=O.F (loss of hydrogen fluoride)

Reactant (Å):
C 1.168 -1.234 1.519
C 0.535 -0.735 0.466
O 0.125 -1.472 -0.608
C -0.558 -0.622 -1.546
C -1.009 0.581 -0.734
C 0.138 0.702 0.252
O -0.107 1.346 1.440
F 1.178 1.362 -0.407
H 1.417 -2.281 1.579
H 1.429 -0.571 2.328
H -1.374 -1.197 -1.972
H 0.138 -0.333 -2.334
H -1.917 0.355 -0.179
H -1.144 1.484 -1.327
H -0.313 2.264 1.242

Transition state (Å), 38.3 kcal/mol above it:
C 1.150 -1.197 1.561
C 0.438 -0.756 0.522
O 0.124 -1.471 -0.589
C -0.548 -0.601 -1.529
C -1.171 0.493 -0.679
C -0.193 0.566 0.446
O -0.163 1.449 1.383
F 1.113 1.672 -0.393
H 1.567 -2.191 1.582
H 1.300 -0.526 2.390
H -1.263 -1.210 -2.071
H 0.192 -0.184 -2.211
H -2.119 0.164 -0.244
H -1.304 1.449 -1.174
H 0.582 1.994 0.724

Product (Å), at -4.6 kcal/mol:
C 1.140 -1.510 1.639
C 0.441 -1.024 0.613
O -0.061 -1.763 -0.412
C -0.445 -0.878 -1.487
C -0.769 0.456 -0.830
C 0.057 0.395 0.432
O 0.350 1.312 1.171
F -0.456 3.520 0.039
H 1.384 -2.557 1.714
H 1.451 -0.824 2.410
H -1.285 -1.338 -1.994
H 0.394 -0.788 -2.177
H -1.817 0.510 -0.531
H -0.536 1.335 -1.424
H -0.140 2.804 0.559

Changing bonds at start, saddle and product (Å; atoms numbered as listed): C6–F8 1.40, 1.91, 3.19; O7–H15 0.96, 1.13, 1.69; F8–H15 2.40, 1.28, 0.94


N=C1CCCN1N → [NH-][N+]1=C(N)CCC1 ([1,4] hydrogen shift)

Reactant (Å):
N -0.133 1.458 1.690
C 0.028 0.784 0.615
C -0.090 1.189 -0.838
C 0.265 -0.088 -1.610
C -0.065 -1.197 -0.614
N 0.288 -0.564 0.647
N 0.014 -1.271 1.835
H -0.307 2.432 1.471
H -1.121 1.491 -1.023
H 0.554 2.034 -1.070
H 1.330 -0.109 -1.833
H -0.284 -0.190 -2.542
H 0.520 -2.101 -0.761
H -1.128 -1.463 -0.631
H -0.486 -0.614 2.433
H 0.901 -1.430 2.299

Transition state (Å), 29.2 kcal/mol above it:
N -0.209 1.277 1.737
C -0.033 0.717 0.562
C -0.131 1.167 -0.857
C 0.268 -0.111 -1.623
C -0.027 -1.256 -0.646
N 0.126 -0.596 0.639
N -0.104 -1.113 1.911
H -0.190 2.272 1.860
H -1.160 1.464 -1.069
H 0.513 2.017 -1.074
H 1.332 -0.087 -1.845
H -0.273 -0.220 -2.558
H 0.670 -2.086 -0.734
H -1.045 -1.643 -0.737
H -0.131 0.284 2.379
H 0.678 -1.728 2.122

Product (Å), at +19.2 kcal/mol:
N -0.330 1.390 1.745
C -0.093 0.672 0.603
C -0.196 1.146 -0.803
C 0.305 -0.081 -1.582
C 0.067 -1.256 -0.631
N 0.043 -0.626 0.692
N 0.013 -1.276 1.863
H 0.060 2.318 1.764
H -1.231 1.398 -1.052
H 0.409 2.033 -0.993
H 1.369 0.019 -1.781
H -0.208 -0.213 -2.531
H 0.855 -2.005 -0.650
H -0.893 -1.748 -0.790
H -0.126 0.831 2.567
H 0.240 -2.242 1.647

Bond lengths, start to saddle to product (Å; atoms in order): N7–H15 1.02, 1.47, 2.23; N1–H15 2.23, 1.18, 1.01